Computed reactions and their energies (gas phase, no zero-point energy; reactants and products apart; machine-learned potential, ±0.8 kcal/mol)

C[C:1]1=C([NH2:2])SC1.O=c1onc([OH:3])s1 → C[CH:1]1CSC1=[NH:2].O=c1onc([OH:3])s1 (exchange): broken N2–H4, O3–H5; formed C1–H5, H4–O3; reaction energy -9.8 kcal/mol

C[C:1]1=C([NH2:2])SC1.O=c1o[n:3][c:4](O)s1 → C[C@@:1]1([N:3]2OC(=O)S[C@H:4]2O)CSC1=[NH:2] (addition): broken N2–H5; formed C1–N3, H5–C4; reaction energy -9.8 kcal/mol

CC1=[C:1](N)S[CH2:2]1.Oc1no[c:4](=[O:3])s1 → CC1=[CH:2]S[C@:1]1(N)[O:3][C@@H:4]1ON=C(O)S1 (addition): broken C2–H5; formed C1–O3, H5–C4; reaction energy 10.3 kcal/mol

---

CC1CCCC[C:2](O[BH2:1])=[CH:3]1 → C[C@H]1CCCC[C@@H:2]2O[BH:1][C@@H:3]12 (rearrangement): broken B1–H4; formed B1–C3, C2–H4; reaction energy -4.0 kcal/mol

BOC1=[CH:1]C(C)C[CH2:2][CH2:3][CH2:4]1 → BOC([CH2:1]C(C)C[CH:2]=[CH2:3])=[CH2:4] (rearrangement): broken C2–H5, C3–C4; formed C1–H5; reaction energy 19.1 kcal/mol

BO[C:1]1=C[CH:2](C)[CH2:3][CH2:4]CC1 → BO[CH:1](/C=[CH:2]/C)CC[CH:4]=[CH2:3] (rearrangement): broken C2–C3, C4–H5; formed C1–H5; reaction energy 18.4 kcal/mol